Calculated reaction energies (gas phase, no zero-point energy; reactants and products apart; closed-shell steps only)

# O=C(O)OC(Cl)C#CS

| product | reaction energy (kcal/mol) |
|---|---|
| Cl.O=C(O)OC=C=C=S | +10.9 ± 0.6 |
| O=C(O)OC(S)=C=CCl | +1.8 ± 0.6 |
| O=C=O.OC(Cl)C#CS | -5.5 ± 0.6 |
| O=C(O)OC(Cl)C=C=S | -16.4 ± 0.6 |
| O[C@H]1OC(=C=S)[C@@H](Cl)O1 | +8.8 ± 0.7 |

# CNN=C=C(CO)CF

| product | reaction energy (kcal/mol) |
|---|---|
| C=N.N#CC(CO)CF | -27.1 ± 0.6 |
| CNC(C#N)(CO)CF | -43.0 ± 0.6 |
| C=O.CNNC#CCF | +36.0 ± 0.6 |

# C=[N+](C)[O-].O=C(O)C[SiH3]

| product | reaction energy (kcal/mol) |
|---|---|
| CN=O.COC(=O)C[SiH3] | +12.7 ± 0.7 |

# CC(C)/C=C/CO

| product | reaction energy (kcal/mol) |
|---|---|
| C=CC(O)C(C)C | -1.3 ± 0.3 |
| CC(C)CC1CO1 | +10.4 ± 0.3 |
| CC(C)CCC=O | -11.2 ± 0.3 |
| CC(C)[C@H]1C[C@@H]1O | +6.3 ± 0.3 |
| C=C=CC(C)C.O | +22.3 ± 0.3 |
| C=CC=C(C)C.O | +6.2 ± 0.3 |
| CC(C)/C=C/C=O.[H][H] | +20.3 ± 0.3 |

# CC[C@H]1CC[C@@H](N)N1P

| product | reaction energy (kcal/mol) |
|---|---|
| CCC(CCC=N)NP | +10.5 ± 0.6 |
| CCC1CC=CN1P.N | +13.6 ± 0.6 |
| C/C=C/CCC(N)NP | +11.6 ± 0.6 |

# C[C@H]1OC[C@H](C)O1

| product | reaction energy (kcal/mol) |
|---|---|
| C=COCC(C)O | +13.6 ± 0.3 |
| C=COC(C)CO | +15.7 ± 0.3 |
| C=CCOC(C)O | +12.4 ± 0.3 |
| C/C=C/OC(C)O | +8.1 ± 0.3 |
| CC1CO1.CC=O | +34.0 ± 0.3 |
| CC(C)=O.CC=O | +5.2 ± 0.3 |